Easiest reactions found, calculated (gas phase, no zero-point energy; reactants and products apart; closed-shell steps only; from a machine-learned potential)

From CCC1(O)CCOC1
  CCC1=COCC1.O   barrier 71 ± 1 kcal/mol, ΔE 12 ± 1 kcal/mol  (loss of water)
  CCOCC(=O)CC   barrier 83 ± 1 kcal/mol, ΔE 4 ± 1 kcal/mol
  CCC(O)(C=O)CC   barrier 87 ± 2 kcal/mol, ΔE -4 ± 1 kcal/mol
  CC.O=C1CCOC1   barrier 89 ± 1 kcal/mol, ΔE 12 ± 1 kcal/mol  (loss of ethane)

From C=CCCCC.CC1CSS1
  C=CCC[C@H](C)SC[C@@H](C)S   barrier 61 ± 2 kcal/mol, ΔE -18 ± 1 kcal/mol

From C#CCC1CN1S(C)(=O)=O
  C=C=CC/C=N/S(C)(=O)=O   barrier 55 ± 1 kcal/mol, ΔE -14 ± 1 kcal/mol
  C#C/C=C/CN=S(C)(=O)O   barrier 59 ± 1 kcal/mol, ΔE 16 ± 1 kcal/mol
  C#CCC(=C)N=S(C)(=O)O   barrier 69 ± 2 kcal/mol, ΔE 12 ± 1 kcal/mol
  C#CCC1CN1S(=C)(=O)O   barrier 69 ± 1 kcal/mol, ΔE 50 ± 1 kcal/mol  ([1,3] hydrogen shift)

From CC(C)C(C)(O)N(C)O
  C/C(C(C)C)=[N+](/C)[O-].O   barrier 36 ± 1 kcal/mol, ΔE 11 ± 1 kcal/mol  (loss of water)
  CC(=O)N(C)C(C)C.O   barrier 57 ± 1 kcal/mol, ΔE -41 ± 1 kcal/mol  (loss of water)
  C=NC(C)(O)C(C)C.O   barrier 57 ± 1 kcal/mol, ΔE -23 ± 1 kcal/mol  (loss of water)
  CC(=O)C(C)C.CNO   barrier 69 ± 1 kcal/mol, ΔE 10 ± 1 kcal/mol
  C.CC(C)C(=O)N(C)O   barrier 74 ± 1 kcal/mol, ΔE -2 ± 1 kcal/mol  (loss of methane)
  CC(=O)N(C)O.CCC   barrier 86 ± 1 kcal/mol, ΔE -1 ± 1 kcal/mol

From CCS/C(C#N)=C(/N)Br
  CCSC(=C=N)C(=N)Br   barrier 49 ± 1 kcal/mol, ΔE 21 ± 1 kcal/mol  ([1,5] hydrogen shift)
  Br.CCSC(=C=N)C#N   barrier 51 ± 1 kcal/mol, ΔE 28 ± 1 kcal/mol  (loss of hydrogen bromide)
  C=C.N#CC(=S)C(N)Br   barrier 56 ± 1 kcal/mol, ΔE 32 ± 1 kcal/mol  (loss of ethylene)

From C=CCOC(=C)C(=O)C=C
  C=CCCC(=O)C(=O)C=C   barrier 33 ± 1 kcal/mol, ΔE -20 ± 1 kcal/mol  ([3,3] sigmatropic shift)
  C=C=C.C=CC(=O)C(C)=O   barrier 59 ± 1 kcal/mol, ΔE 14 ± 1 kcal/mol
  C=CC(=O)C1(C)C=CCO1   barrier 74 ± 2 kcal/mol, ΔE -20 ± 1 kcal/mol

From C[C@H]1N=C2O[C@@H]2[C@@H](C)S1
  C/C=N\C(=O)[C@H]1S[C@@H]1C   barrier 3 ± 1 kcal/mol, ΔE -36 ± 1 kcal/mol
  [C-]#[N+][C@H](C)S[C@H](C)C=O   barrier 40 ± 1 kcal/mol, ΔE -16 ± 1 kcal/mol

From C[C@H]1CC[C@@H](S)OC1
  CC(CO)CCC=S   barrier 41 ± 1 kcal/mol, ΔE 15 ± 1 kcal/mol
  CC1CC=COC1.S   barrier 58 ± 1 kcal/mol, ΔE 19 ± 1 kcal/mol  (loss of hydrogen sulfide)
  CC(CS)CCC=O   barrier 77 ± 1 kcal/mol, ΔE 4 ± 1 kcal/mol
  CC(CO)C/C=C\S   barrier 81 ± 1 kcal/mol, ΔE 15 ± 1 kcal/mol
  CCC(C)COC=S   barrier 82 ± 1 kcal/mol, ΔE 8 ± 1 kcal/mol
  C=C(C)CCC(O)S   barrier 84 ± 1 kcal/mol, ΔE 12 ± 1 kcal/mol